Loss of acetone: 4 computed examples (gas phase, electronic energies; products apart; ±0.7 kcal/mol)

(reaction energy; kcal/mol)
C=CCC(C)(Cl)OC(=C)C>>C=C/C=C(\C)Cl.CC(C)=O  +0.7
C=CCC(C)(Cl)OC(=C)C>>C=CCC(=C)Cl.CC(C)=O  +6.3
C=C(C)O[C@H](C)O[C@H](C)F>>C=COC(C)F.CC(C)=O  +9.8
CC(C)(S)OS>>CC(C)=O.SS  -11.1